Calculated reaction energies (gas phase, electronic energies; reactants and products apart)

{
  "reactant": "CC[C@H](F)[C@]1(O)CO1",
  "reactions_ev": [
    {
      "product": "CCC(F)C(=O)CO",
      "reaction_energy": -0.82,
      "error": 0.02
    },
    {
      "product": "CC/C(F)=C(/O)CO",
      "reaction_energy": -0.33,
      "error": 0.02
    },
    {
      "product": "CCC1COC1=O.F",
      "reaction_energy": -0.75,
      "error": 0.02,
      "type": "loss of hydrogen fluoride"
    },
    {
      "product": "CCC(F)C(=O)OC",
      "reaction_energy": -1.14,
      "error": 0.02
    }
  ]
}

* * *

{
  "reactant": "C#COC1CO1.O=C(F)SCP",
  "reactions_ev": [
    {
      "product": "C=C(OC1CO1)PCSC(=O)F",
      "reaction_energy": -2.25,
      "error": 0.04,
      "type": "addition"
    }
  ]
}

* * *

{
  "reactant": "C#C/C(C)=C(\\C)CCl",
  "reactions_ev": [
    {
      "product": "C=C=C(C)C(=C)CCl",
      "reaction_energy": -0.02,
      "error": 0.02,
      "type": "[1,5] hydrogen shift"
    },
    {
      "product": "C=C(C)C(C)=C=CCl",
      "reaction_energy": -0.02,
      "error": 0.02,
      "type": "[1,5] shift of a group"
    },
    {
      "product": "C=C=C(C)/C(C)=C/Cl",
      "reaction_energy": -0.1,
      "error": 0.02,
      "type": "[1,5] hydrogen shift"
    }
  ]
}

* * *

{
  "reactant": "S=C1CN1",
  "reactions_ev": [
    {
      "product": "N=C1CS1",
      "reaction_energy": -0.62,
      "error": 0.01,
      "type": "[1,3] shift of a group"
    },
    {
      "product": "CN=C=S",
      "reaction_energy": -1.53,
      "error": 0.01
    },
    {
      "product": "C=N.[C-]#[S+]",
      "reaction_energy": 1.07,
      "error": 0.01,
      "type": "retro-[2+1] cycloaddition"
    },
    {
      "product": "SC1=NC1",
      "reaction_energy": 0.12,
      "error": 0.01,
      "type": "[1,3] hydrogen shift"
    },
    {
      "product": "NC=C=S",
      "reaction_energy": -0.34,
      "error": 0.01
    },
    {
      "product": "N=CC=S",
      "reaction_energy": -0.76,
      "error": 0.01
    }
  ]
}